Loss of propene: 10 computed examples (gas phase, no zero-point energy; products apart; closed-shell steps only; from a machine-learned potential, ±0.6 kcal/mol)

barrier, reaction energy in kcal/mol
C=CCC(=C)CNC | C#CCNC.C=CC | 71.3 | 36.5
C=CCOC1CN(C)CN1 | C=CC.CN1CNC(=O)C1 | 48.8 | -15.9
C/C=C(/OC)N(C)CCC | C=CC.CC/C(=N/C)OC | 51.4 | 9.7
COC(C)SC(C)C | C=CC.COC(C)S | 72.0 | 23.4
CCCN(CCl)C(C)C | C=CC.CC(C)NCCl | 78.2 | 17.3
CCCC/C(C)=C/C=N | C=C(C)CC=N.C=CC | 61.6 | 27.1
CCCC(=O)C#CCl | C=CC.O=C=C=CCl | 49.5 | 20.9
C=CCC(CN)CO | C=CC.NC/C=C\O | 60.8 | 14.1
C=C(BC)C(O)C(C)C | C=CC.CB/C(C)=C/O | 55.9 | 14.8
C/N=C(/C(C)C)C(C)(Cl)CO | C/N=C/C(C)(Cl)CO.C=CC | 78.2 | 15.9